Substituent effects on [R]CCl with silane, computed (gas phase, electronic energies; reactants and products apart; closed-shell steps only; lowest routes found; machine-learned potential, ±1.5 kJ/mol)

R = 4-pyridyl: ClCc1ccncc1.[SiH4] → Cc1ccncc1.[SiH3]Cl

| R | barrier relative to R = H (kJ/mol) | reaction energy (kJ/mol) |
|---|---|---|
| amino | -147 | -126 |
| methylthio | -127 | -154 |
| vinyl | -51 | -156 |
| 4-pyridyl | -40 | -161 |
| fluoro | -29 | -149 |
| chloro | -28 | -167 |
| methoxymethyl | -24 | -155 |
| ethyl | -24 | -149 |
| tert-butyl | -19 | -149 |
| dihydroxyboryl | -18 | -145 |
| chloromethyl | -10 | -156 |
| allyl | -6 | -150 |
| bromo | -2 | -170 |
| cyano | -1 | -187 |
| H | 0 | -167 |
(R = H: 312 kJ/mol)